Calculated barriers for different R in [R]C=N with phosphaethene (addition) (gas phase, electronic energies; relative to separate molecules; lowest routes found; machine-learned potential, ±2 kJ/mol)

R = isopropyl: C=P.CC(C)C=N → C=PNCC(C)C

R,barrier / kJ/mol,reaction energy / kJ/mol
4-chlorophenyl,107,-119
isopropyl,124,-134
ethyl,125,-130
aminomethyl,125,-130
oxiranyl,125,-130
dimethylamino,136,-86
trifluoromethoxy,163,-124